Easiest reactions found, calculated (gas phase, no zero-point energy; relative to separate molecules; ±0.09 eV)

CC(C)C1CC1.NC1=C=CC=N1

| product | barrier (eV) | reaction energy (eV) | kind |
|---|---|---|---|
| CC(C)(C1CC1)C1C=CN=C1N | 0.21 | -3.49 | addition |